Calculated reaction energies (gas phase, electronic energies; relative to the pair in contact; products in contact; machine-learned potential, ±0.6 kcal/mol)

reactant: C1CC([CH2:1][Br:2])C1.O[O-:3]
product: O[O:3][CH2:1]C1CCC1.[Br-:2]
bonds: broken C1–Br2; formed C1–O3
reaction energy: -51.7 kcal/mol

reactant: BrC[CH:1]1CC[CH2:2]1.O[O-:3]
product: O[O:3][CH:1](CBr)CC[CH2-:2]
bonds: broken C1–C2; formed C1–O3
reaction energy: 24.1 kcal/mol

reactant: C1C[CH2:4][CH:3]1[CH2:1][Br:2].O[O-:5]
product: O[O:5][CH:3]1CC[CH2:4][CH2:1]1.[Br-:2]
bonds: broken C1–Br2, C3–C4; formed C1–C4, C3–O5
reaction energy: -73.8 kcal/mol

reactant: BrCC1C[CH2:1][CH2:2]1.[O-:3][OH:4]
product: BrCC(C[CH2:1][O:3][O-:4])[CH3:2]
bonds: broken C1–C2, O4–H5; formed C1–O3, C2–H5
reaction energy: -18.5 kcal/mol

reactant: Br[CH3:1].O[O-:2]
product: Br[CH2-:1].O[OH:2]
bonds: broken C1–H3; formed H3–O2
reaction energy: 5.8 kcal/mol

reactant: CC(C)(C)[CH2:1]Br.[OH-:2]
product: CC(C)(C)[CH-:1]Br.[OH2:2]
bonds: broken C1–H3; formed H3–O2
reaction energy: 5.8 kcal/mol

reactant: CC(C)(C)[CH2:1][Br:2].[OH-:3]
product: CC(C)(C)[CH2:1][OH:3].[Br-:2]
bonds: broken C1–Br2; formed C1–O3
reaction energy: -45.7 kcal/mol

reactant: CC(C)([CH2:1][Br:2])[CH3:3].[OH-:4]
product: CC1(C)[CH2:1][CH2:3]1.[Br-:2].[OH2:4]
bonds: broken C1–Br2, C3–H5; formed C1–C3, H5–O4
reaction energy: -31.4 kcal/mol

reactant: Br[CH2:1]c1ccco1.[OH-:2]
product: Br[CH-:1]c1ccco1.[OH2:2]
bonds: broken C1–H3; formed H3–O2
reaction energy: -1.7 kcal/mol

reactant: BrCc1occ[cH:1]1.[OH-:2]
product: BrCc1occ[c-:1]1.[OH2:2]
bonds: broken C1–H3; formed H3–O2
reaction energy: 2.0 kcal/mol

reactant: BrCc1c[cH:1]co1.[OH-:2]
product: BrCc1c[c-:1]co1.[OH2:2]
bonds: broken C1–H3; formed H3–O2
reaction energy: 4.7 kcal/mol

reactant: [OH-:4].c1c[cH:3]oc1[CH2:1][Br:2]
product: C1=C[CH:3]([OH:4])OC1=[CH2:1].[Br-:2]
bonds: broken C1–Br2; formed C3–O4
reaction energy: -43.9 kcal/mol